Ring opening, calculated barrier and reaction energy (electronic energies, gas phase; closed-shell steps only)

barrier, reaction energy in kcal/mol
ClC1=CO[C@H]2[SiH2]C[C@@H]12 → ClC1=CC[SiH2]C=[O+][CH-]1: 41.7 ± 0.6, 31.1 ± 0.6
CCC1=C(F)CNC=N1 → C=C(F)/C(CC)=N\C=N: 41.3 ± 0.6, 17.6 ± 0.6
Br[C@]12CC[C@H]1C=N2 → BrC1=NC=CCC1: 37.4 ± 2.1, -33.8 ± 0.5
CCC1NNB1S → CC/C=[B-](\S)[NH+]=N: 42.3 ± 0.5, 19.0 ± 2.1
NCC1=C(N)CN1 → C=C(N)C(=N)CN: 30.4 ± 0.5, -27.0 ± 0.5
CC1=C(CC=O)NCC1 → C=[NH+][C-](CC=O)C(=C)C: 73.4 ± 2.1, 41.8 ± 0.6
C[SiH2]NOC1(CS)C=C(Br)C1 → C=C(Br)/C=C(\CS)ON[SiH2]C: 30.3 ± 0.8, -7.8 ± 0.8